[2+1] cycloaddition, calculated reaction energy and barrier (gas phase, no zero-point energy; relative to separate molecules; ±3 kJ/mol)

(reaction energy, barrier; kJ/mol)
C=[N+]=[N-].CC#CCN=[N+]=[N-] | C=NN1C(C)=C1CN=[N+]=[N-] | 45 | 138
C=CC(=C)OC.[N-]=[N+]=NCO | C=CC1(OC)CN1/N=N/CO | 58 | 199
C=CC(=C)OC.CN=[N+]=[N-] | C=CC1(OC)CN1/N=N\C | 45 | 220
C#CCCN=[N+]=[N-].C=CC(=C)OC | C#CCC/N=N\N1CC1(C=C)OC | 57 | 228
CN=[N+]=[N-].c1ccoc1 | C/N=N/N1[C@H]2C=CO[C@H]21 | 91 | 150
C=COC.CCCN=[N+]=[N-] | CCC/N=N\N1CC1OC | 26 | 207